Computed barriers and reaction energies (electronic energies, gas phase; products apart; closed-shell steps only; machine-learned potential)

O=N[C@:1]12CO[C@H:2]1[O:3]2>>[O-][N+]#[C:1]CO[CH:2]=[O:3]
broken C1–C2, C1–O3
reaction energy -214 ± 2 kJ/mol   barrier 74 ± 2 kJ/mol

---

C/C(N=[C:2]=[CH2:1])=C(\[SiH3])[OH:3]>>Cc1n[c:2]([CH3:1])[o:3]c1[SiH3]
broken O3–H4; formed C1–H4, C2–O3
reaction energy -181 ± 2 kJ/mol   barrier 142 ± 2 kJ/mol

O/C([SiH3])=[C:3](\[N:2]=C=[CH2:1])[CH3:4]>>C([CH3:1])#[N:2].OC([SiH3])=[C:3]=[CH2:4]
broken N2–C3, C4–H5; formed C1–H5
reaction energy 52 ± 2 kJ/mol   barrier 211 ± 2 kJ/mol

C/C(N=C=[CH2:1])=C(/O)[SiH3:2]>>C[C-]([N+]#C[CH3:1])C(O)=[SiH2:2]
broken Si2–H3; formed C1–H3
reaction energy 159 ± 3 kJ/mol   barrier 291 ± 2 kJ/mol

C/[C:3](=C(/O)[SiH3])[N:2]=C=[CH2:1]>>C/[C:3](=C(\O)[SiH3])[CH2:1]C#[N:2]
broken N2–C3; formed C1–C3
reaction energy -94 ± 2 kJ/mol   barrier 307 ± 9 kJ/mol

---

C=[C:1]1[CH2:2][CH:3]1[O:4]C=[O:5]>>C=[C:1]([CH:3]=[CH2:2])[O:5]C=[O:4]
broken C1–C2, C3–O4; formed C1–O5
reaction energy -88 ± 1 kJ/mol   barrier 231 ± 1 kJ/mol

C=C1[CH2:1][CH:2]1[O:3]C=[O:4]>>C(=[O:3])[OH:4].C=C1[CH:1]=[CH:2]1
broken C1–H5, C2–O3; formed O4–H5
reaction energy 126 ± 1 kJ/mol   barrier 232 ± 1 kJ/mol

C([O:3][CH:2]1CC1=[CH2:1])=[O:4]>>C(=[O:3])[O:4][CH2:1]C1=[CH:2]C1
broken C2–O3; formed C1–O4
reaction energy 52 ± 1 kJ/mol   barrier 233 ± 1 kJ/mol

C=[C:1]1C[CH:2]1[O:3][CH:4]=O>>C=[C:1](C[CH:2]=[O:3])[CH:4]=O
broken C1–C2, O3–C4; formed C1–C4
reaction energy -95 ± 1 kJ/mol   barrier 249 ± 1 kJ/mol

O=[CH:4][O:3][CH:2]1CC1=[CH2:1]>>C1C([CH3:1])=[CH:2]1.O=[C:4]=[O:3]
broken C2–O3, C4–H5; formed C1–H5
reaction energy -41 ± 1 kJ/mol   barrier 261 ± 1 kJ/mol

---

CCO[C@](C)(OO)[SiH2:1][C@@H](C)[NH2:2]>>CCO[C@](C)(OO)[SiH-:1][C@@H](C)[NH3+:2]
broken Si1–H3; formed N2–H3
reaction energy 174 ± 3 kJ/mol   barrier 224 ± 3 kJ/mol